Easiest reactions found, calculated (gas phase, electronic energies; reactants and products apart; from a machine-learned potential)

C1CSOCO1.C=C1NC(=C=O)S1
* C=C1N[C@@](C=O)([C@@H]2COCOS2)S1, barrier 38.5 ± 2.2 kcal/mol, reaction energy -40.8 ± 0.9 kcal/mol  (addition)
* C1CSOCO1.CC1=NC(=C=O)S1, barrier 39.9 ± 0.9 kcal/mol, reaction energy -16.5 ± 0.9 kcal/mol  (hydrogen shift, carried by another molecule)
C=C=Cc1nc[nH]n1.O=c1oc(=O)c(=O)os1
* C#C[C@@H](c1nc[nH]n1)[C@]1(O)OC(=O)C(=O)OS1, barrier 32.4 ± 1.2 kcal/mol, reaction energy -8.6 ± 1.2 kcal/mol  (addition)